Calculated reactions, lowest barriers found (gas phase, no zero-point energy; products apart; ±0.6 kcal/mol)

**C=CC(C)(Cl)C(N)=O**

| product | barrier (kcal/mol) | reaction energy (kcal/mol) | kind |
|---|---|---|---|
| C=CC(=C)C(N)=O.Cl | 46.4 | 16.9 | loss of hydrogen chloride |
| C=CC(C)(Cl)C(=N)O | 47.2 | 13.1 | [1,3] hydrogen shift |
| CC1=CCOC1(N)Cl | 56.8 | 10.0 |  |
| C/C=C(/C)Cl.N=C=O | 58.1 | 12.1 | loss of isocyanic acid |
| C/C=C(\C)Cl.N=C=O | 60.0 | 13.4 | loss of isocyanic acid |
| CC1(Cl)CCNC1=O | 82.6 | -14.6 |  |
| C=CC(C)Cl.N=C=O | 86.7 | 15.6 | loss of isocyanic acid |